[1,3] shift of a group, calculated (electronic energies, gas phase; closed-shell steps only)

barrier, reaction energy in kcal/mol
NC12[SiH2]P1CC(C=O)=C2O → NC1=C(O)C2(C=O)CP1[SiH2]2: 34.5 ± 0.7, 7.2 ± 0.7
C[BH-](C)C([SiH3])[N+]#N → CBC([SiH3])[N+](C)=[N-]: 47.8 ± 0.5, 20.6 ± 0.5
N/C(=C/CS)CF → C=C(N)C(F)CS: 66.3 ± 0.5, -2.9 ± 0.5
COC(CC=O)=C1CC1 → CC1(C(=O)CC=O)CC1: 70.2 ± 0.4, -34.5 ± 0.4
CCC#CC(F)CN → CCC(=C=CF)CN: 72.7 ± 0.6, 4.8 ± 0.6
O=C(/C=C/C(O)F)B(O)O → O=C(B(O)O)C(O)/C=C\F: 84.2 ± 2.1, 9.3 ± 0.7